Computed reactions, easiest found (gas phase, no zero-point energy; relative to separate molecules; products apart, ions in contact)

reactant: C=CCC(=O)Cl
product: C=CC=C=O.Cl
reaction energy: 24.6 ± 0.4 kcal/mol
barrier: 45.5 ± 0.4 kcal/mol

reactant: C=CCC(=O)Cl
product: C=CCCl.[C-]#[O+]
reaction energy: 11.5 ± 0.4 kcal/mol
barrier: 55.9 ± 0.5 kcal/mol

reactant: C=CCC(=O)Cl
product: Cl.O=C1C=CC1
reaction energy: 28.0 ± 0.4 kcal/mol
barrier: 70.3 ± 0.5 kcal/mol

reactant: C=CCC(=O)Cl
product: O=C1CC(Cl)C1
reaction energy: 7.9 ± 0.4 kcal/mol
barrier: 70.5 ± 0.5 kcal/mol

reactant: C=CCC(=O)Cl
product: ClC1C=CCO1
reaction energy: 8.1 ± 0.4 kcal/mol
barrier: 72.0 ± 0.4 kcal/mol

reactant: C=CCC(=O)Cl
product: C=C/C=C(/O)Cl
reaction energy: 14.1 ± 0.4 kcal/mol
barrier: 73.2 ± 0.4 kcal/mol

reactant: C=CCC(=O)Cl
product: C#C.C=C(O)Cl
reaction energy: 57.1 ± 0.4 kcal/mol
barrier: 78.8 ± 0.4 kcal/mol

reactant: C=[N+](C)[O-].NCC(=O)Cl
product: CN1COC(Cl)(CN)O1
reaction energy: -12.8 ± 0.7 kcal/mol
barrier: 10.6 ± 0.6 kcal/mol

reactant: C=[N+](C)[O-].NCC(=O)Cl
product: CN(O)CNCC(=O)Cl
reaction energy: -14.8 ± 0.6 kcal/mol
barrier: 25.0 ± 0.6 kcal/mol

reactant: C=[N+](C)[O-].NCC(=O)Cl
product: C=NC.NCC(=O)OCl
reaction energy: 3.8 ± 0.6 kcal/mol
barrier: 36.6 ± 0.7 kcal/mol

reactant: CN(S)C=O.OC#C/C=C\O
product: CN(S)C(O)C(=C=O)/C=C\O
reaction energy: -26.2 ± 0.8 kcal/mol
barrier: 5.6 ± 0.8 kcal/mol

reactant: CN(S)C=O.OC#C/C=C\O
product: C/[N+]([S-])=C\O.O=C=C=CCO
reaction energy: 14.2 ± 0.8 kcal/mol
barrier: 18.4 ± 0.8 kcal/mol

reactant: CN(S)C=O.OC#C/C=C\O
product: CN([S-])C=O.OC=C=CC=[OH+]
reaction energy: 20.5 ± 2.2 kcal/mol
barrier: 22.1 ± 2.2 kcal/mol

reactant: CN(S)C=O.OC#C/C=C\O
product: CN(C=O)SC(O)CC#CO
reaction energy: -24.8 ± 0.8 kcal/mol
barrier: 29.3 ± 0.8 kcal/mol

reactant: CN(S)C=O.OC#C/C=C\O
product: CN(S)COC(O)=C=C=CO
reaction energy: 13.0 ± 0.8 kcal/mol
barrier: 49.3 ± 0.9 kcal/mol

reactant: O=C(Cl)CC1CO1.c1c[nH]cn1
product: O[C@](Cl)(C[C@H]1CO1)n1ccnc1
reaction energy: -6.5 ± 0.8 kcal/mol
barrier: 53.2 ± 0.8 kcal/mol

reactant: O=C(Cl)CC1CO1.c1c[nH]cn1
product: O=C(Cl)C[C@H]1O[C@H]1[C@H]1N=CCN1
reaction energy: 1.7 ± 0.8 kcal/mol
barrier: 68.5 ± 0.8 kcal/mol

reactant: O=C(Cl)CC1CO1.c1c[nH]cn1
product: O=C(Cl)C[C@]1([C@H]2N=CCN2)CO1
reaction energy: -0.8 ± 0.8 kcal/mol
barrier: 69.9 ± 0.8 kcal/mol

reactant: COC(C)OC(=S)CO
product: C=COC.O=C(S)CO
reaction energy: 16.6 ± 0.6 kcal/mol
barrier: 33.4 ± 0.6 kcal/mol

reactant: COC(C)OC(=S)CO
product: COC(C)O/C(S)=C\O
reaction energy: 10.6 ± 0.6 kcal/mol
barrier: 62.6 ± 0.6 kcal/mol

reactant: COC(C)OC(=S)CO
product: COC(C)=O.OCC=S
reaction energy: 0.9 ± 0.6 kcal/mol
barrier: 63.4 ± 0.6 kcal/mol

reactant: COC(C)OC(=S)CO
product: COC(C)O.S=C1CO1
reaction energy: 37.4 ± 0.6 kcal/mol
barrier: 72.5 ± 0.7 kcal/mol

reactant: COC(C)OC(=S)CO
product: C=COC(=S)CO.CO
reaction energy: 24.5 ± 0.6 kcal/mol
barrier: 79.9 ± 0.6 kcal/mol

reactant: COC(C)OC(=S)CO
product: COC(C)O.OC=C=S
reaction energy: 37.0 ± 0.6 kcal/mol
barrier: 82.3 ± 0.6 kcal/mol

reactant: [BH3-][O+](C)C1=CCC1
product: [BH3-][O+](C)C(=C)C=C
reaction energy: -6.4 ± 0.5 kcal/mol
barrier: 37.0 ± 0.5 kcal/mol

reactant: [BH3-][O+](C)C1=CCC1
product: BOC.C1=CCC1
reaction energy: -27.8 ± 0.5 kcal/mol
barrier: 44.8 ± 0.5 kcal/mol

reactant: [BH3-][O+](C)C1=CCC1
product: BOC1=CCC1.C
reaction energy: -37.6 ± 0.5 kcal/mol
barrier: 60.6 ± 0.5 kcal/mol

reactant: [BH3-][O+](C)C1=CCC1
product: B[O+]([CH2-])C1=CCC1.[H][H]
reaction energy: 79.6 ± 0.5 kcal/mol
barrier: 79.4 ± 0.5 kcal/mol

reactant: [BH3-][O+](C)C1=CCC1
product: C1=CCC1.[BH3-][O+]=C
reaction energy: 19.3 ± 0.5 kcal/mol
barrier: 87.6 ± 0.5 kcal/mol